Easiest reactions found, calculated (gas phase, electronic energies; reactants and products apart; closed-shell steps only)

Start: CN[Si@@H]1C2=C[Si@H]21

| product | barrier (kJ/mol) | reaction energy (kJ/mol) |
|---|---|---|
| C/N=[SiH]/[SiH]1C=C1 | 214 ± 2 | 74 ± 2 |
| C/N=[SiH]/C1=C[SiH2]1 | 226 ± 2 | 61 ± 2 |

Start: CC(C)SC(=N)F

| product | barrier (kJ/mol) | reaction energy (kJ/mol) |
|---|---|---|
| C=CC.NC(F)=S | 188 ± 2 | 70 ± 2 |
| CC(C)SC#N.F | 210 ± 2 | 20 ± 2 |
| CC(C)=[S+][C-](N)F | 247 ± 2 | 229 ± 2 |
| C=CC.N=C(F)S | 274 ± 2 | 114 ± 2 |
| CC(C)F.N=C=S | 314 ± 2 | 31 ± 2 |

Start: CCP(OC1NO1)/C(F)=N/O

| product | barrier (kJ/mol) | reaction energy (kJ/mol) |
|---|---|---|
| CCP(O/C=[NH+]/[O-])/C(F)=N/O | 165 ± 3 | 5 ± 3 |
| CCP(OC(N)=O)/C(F)=N/O | 175 ± 9 | -333 ± 3 |
| CCP(ONC=O)/C(F)=N/O | 191 ± 3 | -88 ± 3 |
| CCP(F)OC1NO1.[C-]#[N+]O | 245 ± 3 | 72 ± 3 |

Start: C=C([C@@H]1C=CC1)[C@@H](C)N

| product | barrier (kJ/mol) | reaction energy (kJ/mol) |
|---|---|---|
| C=C/C=C\C(=C)C(C)N | 159 ± 3 | -47 ± 3 |
| C=C1[C@H]2CC[C@H]2N[C@@H]1C | 230 ± 3 | -73 ± 3 |
| C[C@@H](N)[C@]12C[C@@H]3C[C@H]1[C@@H]32 | 272 ± 3 | 41 ± 3 |
| C=CC(=C)C1C=CC1.N | 316 ± 3 | 53 ± 3 |
| C=CC1C=CC1.CC=N | 434 ± 3 | 83 ± 3 |

Start: CCOC(N)(N)CN=O

| product | barrier (kJ/mol) | reaction energy (kJ/mol) |
|---|---|---|
| C=NO.CCOC(=N)N | 115 ± 3 | -28 ± 3 |
| CCO.NC(N)=CN=O | 186 ± 3 | 15 ± 3 |
| CCO.N=C(N)CN=O | 202 ± 3 | 46 ± 3 |
| CCOC(=N)CN=O.N | 251 ± 3 | 36 ± 3 |
| C=C.NC(N)(O)CN=O | 310 ± 3 | 73 ± 3 |

Start: CC(N)OC(=C=S)C#N

| product | barrier (kJ/mol) | reaction energy (kJ/mol) |
|---|---|---|
| CC1[NH2+]C([S-])=C(C#N)O1 | 13 ± 3 | -13 ± 3 |
| CC=N.N#CC(=O)C=S | 140 ± 3 | 26 ± 3 |
| CC(N)=O.N=C=C=C=S | 266 ± 3 | -18 ± 3 |

Start: Cl[C@@H]1S[C@@]12CS2

| product | barrier (kJ/mol) | reaction energy (kJ/mol) |
|---|---|---|
| S=CC1(Cl)CS1 | 177 ± 2 | -22 ± 2 |
| S/C(Cl)=C1\CS1 | 213 ± 9 | 5 ± 2 |

Start: C=C1BCCC12CC2

| product | barrier (kJ/mol) | reaction energy (kJ/mol) |
|---|---|---|
| BC(=C)C1(C=C)CC1 | 183 ± 3 | 105 ± 2 |
| B1CCC2=C1CCC2 | 196 ± 9 | -118 ± 2 |
| C=CC1=C(C)BCC1 | 236 ± 9 | -70 ± 2 |

Start: CC(C)C(S)(S)OCO

| product | barrier (kJ/mol) | reaction energy (kJ/mol) |
|---|---|---|
| CC(C)C(=S)OCO.S | 143 ± 3 | 14 ± 3 |
| CC(C)C(=S)S.OCO | 156 ± 3 | 17 ± 3 |
| C=O.CC(C)C(O)(S)S | 208 ± 3 | 60 ± 3 |
| CCC.OCOC(=S)S | 308 ± 3 | 30 ± 3 |
| CC(C)C(S)(S)OC=O.[H][H] | 372 ± 3 | 59 ± 3 |

Start: C[C@@]1(F)CC[C@H]1F

| product | barrier (kJ/mol) | reaction energy (kJ/mol) |
|---|---|---|
| C=C1CCC1F.F | 276 ± 2 | 91 ± 2 |
| CC1=CCC1F.F | 281 ± 2 | 87 ± 2 |
| CC1=C(F)CC1.F | 290 ± 2 | 81 ± 2 |

Start: C=N[C@@H](C)[C@@H](Br)C=O

| product | barrier (kJ/mol) | reaction energy (kJ/mol) |
|---|---|---|
| C/C=N/CO/C=C/Br | 195 ± 2 | 59 ± 2 |
| C=N/C(C)=C\C(O)Br | 282 ± 2 | -1 ± 2 |
| C/C=N/C.O=C=CBr | 287 ± 2 | 114 ± 2 |
| C=N[C@H](C=O)[C@@H](C)Br | 291 ± 3 | 4 ± 2 |
| C=CC(Br)C=O.C=N | 299 ± 2 | 101 ± 2 |
| C=N/C(C)=C\Br.C=O | 303 ± 3 | 122 ± 2 |

Start: CC(C)=CCF.CCC#CNN

| product | barrier (kJ/mol) | reaction energy (kJ/mol) |
|---|---|---|
| CCC#CNNC(C)(C)CCF | 293 ± 4 | -91 ± 4 |